Calculated start, saddle point and product (electronic energies, gas phase; machine-learned potential, ±0.6 kcal/mol)

C[C@](O)(Cl)[C@@H](O)C=N → CC(=O)C(O)C=N.Cl (loss of hydrogen chloride)

16
reactant, positions in Å
C 1.14 0.45 1.48
C -0.01 0.74 0.54
O 0.38 1.69 -0.37
Cl -1.39 1.41 1.57
C -0.61 -0.48 -0.16
O -1.64 -0.07 -1.03
C 0.43 -1.20 -1.00
N 0.36 -1.41 -2.25
H 1.99 0.10 0.90
H 0.85 -0.30 2.21
H 1.42 1.36 1.99
H -0.28 1.71 -1.07
H -0.97 -1.17 0.60
H -2.34 0.30 -0.48
H 1.29 -1.58 -0.46
H -0.51 -1.01 -2.61

16
transition state, 28 kcal/mol above the reactant
C 1.46 0.51 1.28
C 0.31 0.70 0.37
O 0.04 1.86 -0.01
Cl -2.61 1.30 1.22
C -0.49 -0.44 -0.19
O -1.48 0.03 -1.02
C 0.46 -1.36 -0.96
N 0.32 -1.66 -2.18
H 2.30 0.13 0.70
H 1.21 -0.24 2.03
H 1.73 1.45 1.75
H -0.84 1.83 -0.47
H -0.88 -0.99 0.68
H -2.18 0.38 -0.39
H 1.29 -1.80 -0.39
H -0.51 -1.18 -2.55

16
product, 5 kcal/mol relative to the reactant
C 1.52 0.38 1.32
C 0.23 0.47 0.56
O -0.36 1.52 0.41
Cl -3.21 2.97 -0.15
C -0.33 -0.80 -0.06
O -1.52 -0.55 -0.75
C 0.70 -1.45 -0.97
N 0.55 -1.61 -2.22
H 2.34 0.34 0.61
H 1.56 -0.53 1.92
H 1.64 1.26 1.94
H -2.00 2.66 0.13
H -0.52 -1.49 0.77
H -1.72 0.39 -0.65
H 1.61 -1.79 -0.50
H -0.37 -1.25 -2.49

Bond lengths, start to saddle to product (Å; atoms in order): C2-Cl4 1.85, 3.10, 4.31; O3-H12 0.97, 1.00, 2.01; Cl4-H12 2.89, 2.51, 1.28


C=NCC(=S)C=O → C#N.C=C(S)C=O (loss of hydrogen cyanide)

12
reactant, positions in Å
C 1.38 1.19 -0.28
N 0.77 1.19 0.83
C -0.10 0.08 1.20
C -0.32 -0.98 0.15
S 0.49 -2.38 0.07
C -1.34 -0.69 -0.92
O -1.96 0.34 -0.95
H 1.31 0.40 -1.04
H 2.02 2.03 -0.51
H 0.32 -0.38 2.09
H -1.06 0.52 1.46
H -1.46 -1.49 -1.66

12
transition state, 32 kcal/mol above the reactant
C 1.76 0.92 -0.30
N 0.93 1.44 0.40
C -0.38 0.11 1.23
C -0.53 -0.78 0.19
S 0.78 -1.74 -0.29
C -1.68 -0.61 -0.75
O -2.59 0.15 -0.55
H 1.61 -0.41 -0.50
H 2.64 1.27 -0.82
H 0.33 -0.10 2.02
H -1.17 0.81 1.44
H -1.63 -1.24 -1.65

12
product, -3 kcal/mol relative to the reactant
C 3.24 1.71 -0.12
N 2.70 0.93 0.53
C -0.87 0.35 0.84
C -0.95 -0.70 0.02
S 0.38 -1.70 -0.55
C -2.27 -1.15 -0.52
O -3.32 -0.60 -0.26
H 1.35 -0.99 0.06
H 3.75 2.43 -0.73
H 0.07 0.70 1.24
H -1.78 0.87 1.10
H -2.24 -2.03 -1.18

Changing bonds at start, saddle and product (Å; atoms numbered as listed): C1-H8 1.09, 1.35, 3.31; N2-C3 1.46, 2.05, 3.63; S5-H8 3.11, 1.59, 1.34


C=C(Cl)[C@@H]1/C(=C/C)C[C@H]1O → C=C(Cl)/C=C(/CC)CC=O

21
reactant, positions in Å
C 1.40 -1.41 1.76
C 0.27 -0.76 2.02
Cl -0.26 -0.55 3.67
C -0.65 -0.13 1.03
C -0.13 -0.06 -0.39
C -0.15 -0.92 -1.41
C 0.34 -0.61 -2.78
C 0.23 1.41 -0.26
C -0.61 1.43 1.05
O -1.87 2.05 0.92
H 1.71 -1.53 0.73
H 2.01 -1.81 2.55
H -1.66 -0.53 1.17
H -0.54 -1.92 -1.23
H 0.71 0.42 -2.84
H -0.45 -0.73 -3.52
H 1.16 -1.27 -3.07
H 1.29 1.57 -0.08
H -0.11 2.09 -1.04
H -0.14 1.88 1.92
H -2.30 1.69 0.14

21
transition state, 48 kcal/mol above the reactant
C 2.12 -0.90 2.00
C 0.79 -0.82 2.10
Cl 0.08 -0.72 3.70
C -0.19 -0.86 1.03
C -0.02 -0.35 -0.28
C -0.98 -0.51 -1.27
C -0.79 -0.08 -2.70
C 0.66 1.01 -0.17
C -0.49 1.46 0.70
O -1.63 1.63 0.14
H 2.57 -1.03 1.03
H 2.75 -0.84 2.87
H -1.03 -1.53 1.20
H -1.67 -1.34 -1.12
H -0.26 0.87 -2.79
H -1.75 0.04 -3.20
H -0.22 -0.82 -3.27
H 1.60 1.02 0.35
H 0.72 1.56 -1.11
H -0.38 1.73 1.75
H -1.64 0.80 -0.61

21
product, -13 kcal/mol relative to the reactant
C 2.39 -0.78 1.71
C 1.09 -0.99 1.88
Cl 0.46 -1.22 3.49
C 0.06 -1.10 0.83
C -0.28 -0.14 -0.03
C -1.34 -0.38 -1.07
C -0.75 -0.51 -2.48
C 0.28 1.27 0.01
C -0.72 2.14 0.74
O -1.31 3.06 0.24
H 2.78 -0.67 0.70
H 3.07 -0.72 2.54
H -0.47 -2.04 0.80
H -1.89 -1.28 -0.82
H -0.19 0.38 -2.76
H -1.54 -0.65 -3.21
H -0.08 -1.37 -2.54
H 1.22 1.29 0.56
H 0.43 1.67 -0.98
H -0.89 1.87 1.80
H -2.05 0.45 -1.06

Bond lengths, start to saddle to product (Å; atoms in order): C4-C9 1.57, 2.36, 3.34; O10-H21 0.96, 1.12, 3.01; C6-H21 3.73, 1.60, 1.09